Loss of acetylene, calculated (gas phase, no zero-point energy; products apart; closed-shell steps only; from a machine-learned potential)

(barrier, reaction energy; kJ/mol)
C=COC#C/C=C/C → C#C.C/C=C/C=C=O: 191 ± 1, 3 ± 1
C#CC(C)(F)N=C(C)C → C#C.C=C(C)/N=C(/C)F: 237 ± 3, 78 ± 3
C#CC(C)(O)/N=C(/C)C=O → C#C.CC(=O)/N=C(/C)C=O: 257 ± 3, 13 ± 3
C#C[C@@H](N)[C@@]1(C)CN1 → C#C.CC1(C=N)CN1: 294 ± 2, 89 ± 2
C=CCC(=C)CO → C#C.C=C(C)CO: 303 ± 1, 156 ± 1
C=CC/C=C/C=O → C#C.C=CCC=O: 308 ± 1, 181 ± 1
C=CC(C)(CO)/N=C(\C)C=N → C#C.C/C(CO)=N/C(C)C=N: 310 ± 3, 172 ± 3
C#CC(C)(O)CC[SiH3] → C#C.CC(=O)CC[SiH3]: 323 ± 2, 50 ± 2
C=CC/C(OC)=C(\C)O → C#C.C=C(OC)C(C)O: 333 ± 2, 165 ± 2
C=CCC(C)CCCON → C#C.CC(C)CCCON: 497 ± 3, 157 ± 3